Calculated barriers (gas phase, electronic energies; closed-shell steps only; ±1.3 kJ/mol)

reactant: C[C:2]1([CH3:1])/C(=C\O)C[O:3]1
product: C[C:2](/C(=C\O)C[OH:3])=[CH2:1]
bonds: broken C1–H4, C2–O3; formed O3–H4
barrier: 254 kJ/mol

reactant: CC1(C)OC/[C:1]1=[CH:2]/O
product: CC1(C)OC[CH:1]1[C:2]O
bonds: broken C2–H3; formed C1–H3
barrier: 264 kJ/mol

reactant: C[C:2]1([CH3:1])OC/C1=C/[OH:3]
product: C[C:2]1=C(C=[O:3])CO1.[CH4:1]
bonds: broken C1–C2, O3–H4; formed C1–H4
barrier: 266 kJ/mol